Loss of carbon dioxide, calculated (gas phase, no zero-point energy; products apart; closed-shell steps only; ±0.03 eV)

reaction energy in eV
O=C(O)CC1=NCCO1 → CC1=NCCO1.O=C=O: -0.25
CCOCC#CN(C)OC=O → CCOCC=C=NC.O=C=O: -3.05
O=C(O)[C@@H]1CO[C@H](F)N1 → FC1NCCO1.O=C=O: -0.15
O=C(O)CC1=NCCO1 → C=C1NCCO1.O=C=O: 0.41